Computed reactions, easiest found (gas phase, no zero-point energy; reactants and products apart)

**O=C(O)c1ccccc1.S**

| product | barrier (kcal/mol) | reaction energy (kcal/mol) |
|---|---|---|
| O.O=C(S)c1ccccc1 | 48.0 ± 0.7 | +6.7 ± 0.7 |
| O=C(O)[C@@H]1C=C[C@@H](S)C=C1 | 52.9 ± 0.8 | +17.9 ± 0.7 |
| O=C(O)C1(S)C=CCC=C1 | 54.8 ± 0.8 | +19.5 ± 0.7 |
| O=C(O)C1=CC(S)CC=C1 | 59.8 ± 0.8 | +13.6 ± 0.7 |
| O=C(O)C1=CC=CCC1S | 61.9 ± 0.8 | +12.2 ± 0.7 |
| O=C(O)C1=CC=CC(S)C1 | 62.3 ± 2.1 | +12.0 ± 0.7 |
| O=C(O)[C@H]1C=CC=C[C@@H]1S | 62.6 ± 0.8 | +16.7 ± 0.7 |


**CC(=O)Cc1ccccc1.S**

| product | barrier (kcal/mol) | reaction energy (kcal/mol) |
|---|---|---|
| CC(O)(S)Cc1ccccc1 | 36.9 ± 0.8 | -9.4 ± 0.8 |
| CC(=O)CC1(S)C=CC=CC1 | 56.8 ± 0.8 | +14.8 ± 0.8 |
| CC(=O)CC1=CC(S)CC=C1 | 58.3 ± 0.8 | +13.8 ± 0.8 |
| CC(=O)C[C@H]1C=CC=C[C@@H]1S | 58.4 ± 0.8 | +13.7 ± 0.8 |
| CC(=O)CC1=CC=CCC1S | 59.6 ± 0.8 | +12.5 ± 0.8 |
| CC(=O)CC1=CCC(S)C=C1 | 60.5 ± 0.8 | +13.9 ± 0.8 |


**BO.FC(F)(F)Oc1ccccc1**

| product | barrier (kcal/mol) | reaction energy (kcal/mol) |
|---|---|---|
| OBC1C=C(OC(F)(F)F)C=CC1 | 37.7 ± 0.9 | +1.1 ± 0.9 |
| OBC1C=CC(OC(F)(F)F)=CC1 | 37.9 ± 0.9 | +2.1 ± 0.9 |
| OB[C@H]1C=CC=C[C@@H]1OC(F)(F)F | 39.8 ± 0.9 | -0.7 ± 0.9 |
| OB[C@@H]1C=C[C@@H](OC(F)(F)F)C=C1 | 45.4 ± 0.9 | +0.2 ± 0.9 |
| OBC1C=CCC=C1OC(F)(F)F | 45.7 ± 0.9 | -0.3 ± 0.9 |
| OBC1C=CCC(OC(F)(F)F)=C1 | 48.1 ± 0.9 | 0.0 ± 0.9 |
| OBC1(OC(F)(F)F)C=CCC=C1 | 49.4 ± 0.9 | +3.3 ± 0.9 |
| OBOC(F)(F)F.c1ccccc1 | 50.3 ± 0.9 | -47.7 ± 0.9 |
| BOC1(OC(F)(F)F)C=CCC=C1 | 67.8 ± 1.0 | +19.0 ± 0.9 |


**BO.c1ccc(-c2ccncc2)cc1**

| product | barrier (kcal/mol) | reaction energy (kcal/mol) |
|---|---|---|
| OBC1CC=CC=C1c1ccncc1 | 37.0 ± 1.0 | 0.0 ± 1.0 |
| OBC1C=NCC=C1c1ccccc1 | 37.9 ± 1.0 | -0.8 ± 1.0 |
| OBC1C=C(c2ccccc2)CC=N1 | 41.0 ± 1.0 | -2.6 ± 1.0 |
| OBC1C=CCC=C1c1ccncc1 | 44.8 ± 1.0 | +1.0 ± 1.0 |
| BOC1CN=CC=C1c1ccccc1 | 69.9 ± 1.0 | +18.7 ± 1.0 |


**BO.CCc1ccccc1**

| product | barrier (kcal/mol) | reaction energy (kcal/mol) |
|---|---|---|
| CCC1=CCC=CC1BO | 44.7 ± 0.8 | +0.6 ± 0.7 |
| CCC1=CC(BO)C=CC1 | 45.7 ± 0.8 | +0.9 ± 0.7 |
| BOC1(CC)C=CC=CC1 | 62.4 ± 0.7 | +20.5 ± 0.7 |
| BOC1C=C(CC)C=CC1 | 63.5 ± 0.7 | +19.7 ± 0.7 |


**BO.CP(C)c1ccccc1**

| product | barrier (kcal/mol) | reaction energy (kcal/mol) |
|---|---|---|
| CP(C)C1(BO)C=CC=CC1 | 42.5 ± 0.8 | +1.1 ± 0.8 |
| CP(C)[C@@H]1C=C[C@@H](BO)C=C1 | 43.2 ± 0.8 | +2.4 ± 0.8 |
| CP(C)C1=CC(BO)C=CC1 | 45.1 ± 0.8 | 0.0 ± 0.8 |
| CP(C)C1=CCC=CC1BO | 46.2 ± 0.8 | -0.3 ± 0.8 |
| CBO.CPc1ccccc1 | 57.0 ± 0.8 | -6.5 ± 0.8 |
| BOC1C=C(P(C)C)C=CC1 | 63.8 ± 0.8 | +19.5 ± 0.8 |
| BO[C@@H]1C=C[C@@H](P(C)C)C=C1 | 72.4 ± 0.9 | +20.3 ± 0.8 |


**BO.OB(O)c1ccccc1**

| product | barrier (kcal/mol) | reaction energy (kcal/mol) |
|---|---|---|
| OBC1(B(O)O)C=CC=CC1 | 34.2 ± 0.8 | +0.6 ± 0.8 |
| OBC1C=CCC(B(O)O)=C1 | 44.7 ± 0.8 | +1.8 ± 0.8 |
| OBC1(B(O)O)C=CCC=C1 | 45.0 ± 0.8 | +1.0 ± 0.8 |
| BOC1(B(O)O)C=CCC=C1 | 66.6 ± 0.9 | +23.0 ± 0.8 |
| BOC1C=CC(B(O)O)=CC1 | 66.8 ± 0.8 | +20.3 ± 0.8 |


**BO.c1ccccc1**

| product | barrier (kcal/mol) | reaction energy (kcal/mol) |
|---|---|---|
| OBC1C=CC=CC1 | 37.4 ± 0.6 | +3.1 ± 0.6 |
| OBc1ccccc1.[H][H] | 39.1 ± 0.6 | -1.6 ± 0.6 |
| [OH2+][BH2-]c1ccccc1 | 46.2 ± 0.6 | +18.2 ± 0.6 |
| OBC1C=CCC=C1 | 46.4 ± 0.6 | +1.6 ± 0.6 |
| [BH2-]1[OH+][C@H]2C=CC=C[C@@H]12 | 53.9 ± 0.6 | +48.6 ± 0.6 |
| BOC1C=CC=CC1 | 65.6 ± 0.6 | +20.9 ± 0.6 |